Lowest calculated barriers found (gas phase, electronic energies; products apart; closed-shell steps only; from a machine-learned potential)

CN1CCCC(O)S1

| product | barrier (kcal/mol) | reaction energy (kcal/mol) |
|---|---|---|
| CN(S)CCCC=O | 53.5 ± 0.6 | 8.9 ± 0.6 |
| C/N=C/CCC(O)S | 58.7 ± 2.1 | 1.5 ± 0.6 |
| CN1CCC=CS1.O | 73.6 ± 0.6 | 13.0 ± 0.6 |
| CCCN(C)SC=O | 88.4 ± 0.6 | 2.7 ± 0.6 |

CO[C@]1([C@@H](C)O)C(S)=C[C@@H]1C

| product | barrier (kcal/mol) | reaction energy (kcal/mol) |
|---|---|---|
| C=O.C[C@@H](O)C1=C(S)C[C@@H]1C | 47.9 ± 0.8 | 9.8 ± 0.8 |
| C/C(O)=C1/C(S)=CC1C.CO | 74.0 ± 0.8 | 12.4 ± 0.8 |
| CO[C@@]12[C@@H](C)O[C@@H]([C@@H]1C)[C@H]2S | 75.4 ± 0.8 | 4.3 ± 0.8 |
| CC=O.CO[C@@H]1C(S)=C[C@@H]1C | 93.8 ± 0.8 | 15.9 ± 0.8 |

NC[N+]1=CC(=O)/C1=C/[S-]

| product | barrier (kcal/mol) | reaction energy (kcal/mol) |
|---|---|---|
| NC1SC=C2C(=O)CN21 | 53.1 ± 2.1 | -28.1 ± 0.6 |

C[SiH2]/N=C(/Cl)ON

| product | barrier (kcal/mol) | reaction energy (kcal/mol) |
|---|---|---|
| C[SiH]1N=C(Cl)ON1.[H][H] | 45.9 ± 0.5 | 0.7 ± 0.5 |
| C[SiH]([NH3+])/N=C(\[O-])Cl | 60.6 ± 0.5 | -65.9 ± 0.5 |